Calculated reaction energies (electronic energies, gas phase; products apart; from a machine-learned potential, ±0.5 kcal/mol)

C[C@H]1C[C@]12[NH:1][C@@H:2]2[OH:3]>>C[C@H]1C[C@@]1([NH2:1])[CH:2]=[O:3]
broken N1–C2, O3–H4; formed N1–H4
ΔE -29.7 kcal/mol

C[C@@H]1C[C@@:1]12N[C@H:2]2[OH:3]>>C[C@@H]1C[C@H:1]1N[CH:2]=[O:3]
broken C1–C2, O3–H4; formed C1–H4
ΔE -38.9 kcal/mol

C[C@H]1C[C@]12[NH:1][C@@H:2]2[OH:3]>>C[C@H]1C[C@]12[N:1]=[CH:2]2.[OH2:3]
broken N1–H4, C2–O3; formed O3–H4
ΔE 25.6 kcal/mol

C[C@H:1]1C[C@@:2]12[C@@H](O)[NH:3]2>>C[C:1]1=[C:2](C(O)[NH2:3])C1
broken C1–H4, C2–N3; formed N3–H4
ΔE 1.7 kcal/mol

C[C@@H]1[CH2:1][C@:2]12[C@H](O)[NH:3]2>>CC([CH3:1])[C:2]1=[N:3]C1O
broken C1–C2, N3–H4; formed C1–H4
ΔE -13.9 kcal/mol

C[C@H]1[CH2:1][C@@:2]12[C@@H](O)[NH:3]2>>C[C@H]1[CH:1]=[C:2]1[C@@H](O)[NH2:3]
broken C1–H4, C2–N3; formed N3–H4
ΔE 5.3 kcal/mol